CS(=O)(=O)Cl with 4 partners: lowest calculated barriers found (gas phase, no zero-point energy; relative to separate molecules; products apart, ions in contact; closed-shell steps only; from a machine-learned potential)

aniline: CNc1ccccc1.O=S(O)Cl, barrier 59.7 ± 0.9 kcal/mol, ΔE 6.1 ± 0.8 kcal/mol
hydrogen cyanide: C=S(=O)(Cl)OC=N, barrier 55.3 ± 0.5 kcal/mol, ΔE 44.3 ± 0.5 kcal/mol
trimethylamine: C=S(=O)=O.C[NH+](C)C.[Cl-], barrier 49.9 ± 0.6 kcal/mol, ΔE 12.1 ± 0.6 kcal/mol
hydrogen bromide: CS(=O)(=O)Br.Cl, barrier 47.7 ± 0.4 kcal/mol, ΔE -2.1 ± 0.4 kcal/mol